Calculated barriers (gas phase, no zero-point energy; ±0.02 eV)

CC1=CC1([SiH3])C(=O)O
1. CC1=C([SiH3])C1.O=C=O; Ea = 1.56 eV  (loss of carbon dioxide)
2. C/C=C/C1([SiH3])OC1=O; Ea = 1.82 eV
3. C=C=CC([SiH3])=C(O)O; Ea = 2.57 eV